[1,3] hydrogen shift, calculated (electronic energies, gas phase; closed-shell steps only; from a machine-learned potential)

(reaction energy, barrier; kJ/mol)
CNC(S)(C=O)CS | C[NH2+]C([S-])(C=O)CS | 38 ± 2 | 113 ± 2
CC/C(N=O)=C(\S)NC | CC/C(N=O)=C(\[S-])[NH2+]C | 13 ± 3 | 118 ± 3
NC1=C=C(O)NCC1(S)CS | N=C1C=C(O)NCC1(S)CS | -146 ± 3 | 139 ± 3
CCNC(C)=C=CN | CC/N=C(C)/C=C/N | -84 ± 2 | 171 ± 2
CC(=O)NC(=O)C1CC1 | C/C(O)=N\C(=O)C1CC1 | 50 ± 3 | 179 ± 3
C[C@@]1(C(N)=O)C[C@@H]1O | C[C@@]1(C(=N)O)C[C@@H]1O | 53 ± 2 | 197 ± 2
CC(OO)(C(N)=O)N(Cl)Br | CC(OO)(C(=N)O)N(Cl)Br | 69 ± 3 | 219 ± 3
CC(N)(C=O)CS | CC([NH3+])([C-]=O)CS | 239 ± 2 | 244 ± 2
C#CCC(=O)C1CC1 | C#C/C=C(/O)C1CC1 | 30 ± 1 | 257 ± 1
CO[C@@H]1CO[C@@H](S)C1=S | COC1COC(S)=C1S | -24 ± 3 | 258 ± 3
C=CCC(=O)C1CC1 | C=C/C=C(/O)C1CC1 | 41 ± 1 | 264 ± 1
C=C(S)C(=O)OCCP | CC(=S)C(=O)OCCP | 2 ± 3 | 265 ± 3
CC(=C=N)C(=N)CF | CC(=C=N)/C(N)=C\F | 31 ± 2 | 268 ± 2
O=C/C(CO)=N\CCl | O=C/C(=C\O)NCCl | -36 ± 2 | 271 ± 2
OC1=C(C(F)F)CCC1 | O=C1CCCC1C(F)F | -39 ± 3 | 273 ± 3
O=C[C@@H]1C=CCC[C@@H]1Cl | O/C=C1/C=CCCC1Cl | 2 ± 3 | 275 ± 3
C=C(N)[C@@](C)(CS)[C@@H](C)O | CC(=N)[C@@](C)(CS)[C@@H](C)O | -13 ± 3 | 276 ± 3
CNCC(=N)C(C)(N)O | [CH2-]C([NH3+])(O)C(=N)CNC | 258 ± 3 | 291 ± 3
C=NCC(C)(C=O)C(C)=O | C=NCC(C)(C=O)C(=C)O | 53 ± 3 | 293 ± 3
CN(C)C(=O)C1CC1 | CN(C)C(O)=C1CC1 | 149 ± 2 | 295 ± 2
N[C@@H]1CC(=O)[C@H](Cl)C[SiH2]1 | NC1CC(O)=C(Cl)C[SiH2]1 | 19 ± 3 | 309 ± 3
O=C(B(O)O)C1CC1 | OB(O)C(O)=C1CC1 | 72 ± 2 | 313 ± 2
O=CC1CC1 | OC=C1CC1 | 88 ± 1 | 316 ± 1
O=C(C1CC1)C1CO1 | OC(=C1CC1)C1CO1 | 93 ± 1 | 322 ± 1
CS(=O)(=O)C(=O)C1CC1 | CS(=O)(=O)C(O)=C1CC1 | 87 ± 3 | 334 ± 3